[1,3] hydrogen shift: 6 computed examples (gas phase, electronic energies; closed-shell steps only)

barrier in kJ/mol
- CC(C)=C(N)S → CC(C)=C([NH3+])[S-]: 133 ± 2
- NC1=C=NN=CC1=O → N=C1C=NN=CC1=O: 177 ± 9
- C=COC/C=C/NC(C)=O → C=COC/C=C/NC(=C)O: 284 ± 3
- O=CCC1CSCN1O → O/C=C/C1CSCN1O: 299 ± 3
- C=C=C(OC)C(C)C=O → C=C=C(OC)/C(C)=C/O: 303 ± 2
- CC1=C(C)/C(=N/O)CC1 → CC1=C(C)C(N=O)CC1: 361 ± 3